Calculated reactions (electronic energies, gas phase; products apart; closed-shell steps only)

reactant: C=C(SC)[CH:3]([C:2](C)=C=[CH2:1])[CH3:4]
product: C=C(SC)[CH:3]=[CH2:4].C[C:2]#C[CH3:1]
bonds: broken C2–C3, C4–H5; formed C1–H5
barrier: 233 ± 3 kJ/mol
reaction energy: +76 ± 3 kJ/mol

reactant: C=[C:1]=C(C)[CH:2](C)[C:3](SC)=[CH2:4]
product: C=[CH:1]/C(C)=[CH:2]/C.CS[C:3]#[CH:4]
bonds: broken C2–C3, C4–H5; formed C1–H5
barrier: 294 ± 3 kJ/mol
reaction energy: +100 ± 3 kJ/mol

reactant: C=C(SC)[CH:2](C)C(C)=[C:1]=C
product: C=C(SC)/[C:2](C)=C(/C)[CH:1]=C
bonds: broken C2–H3; formed C1–H3
barrier: 339 ± 3 kJ/mol
reaction energy: -68 ± 3 kJ/mol

reactant: C[C@H:1]1[C:2]2=N[C@@:3]12C
product: C/[CH:1]=[C:3](/C)[N+]#[C-:2]
bonds: broken C1–C2, C2–C3
barrier: 2 ± 2 kJ/mol
reaction energy: -216 ± 2 kJ/mol

reactant: C[C@H:1]1[C:2]2=N[C@@:3]12C
product: C[CH:1]=[C:2]=N[C:3]C
bonds: broken C1–C3, C2–C3
barrier: 155 ± 2 kJ/mol
reaction energy: -19 ± 2 kJ/mol

reactant: C/C(=C(/Br)CO)[O:1][N:2]=[S:3]
product: C/C(=C(/Br)CO)[O:1][S:3]#[N:2]
bonds: broken O1–N2; formed O1–S3
barrier: 63 ± 9 kJ/mol
reaction energy: -100 ± 3 kJ/mol